Isomers, calculated energies in kJ/mol (electronic energies, gas phase; best shapes found; from a machine-learned potential, ±3 kJ/mol)

isomer,energy
O=C1CCN=C1CCO,0
CC/N=C1/CCOC1=O,2
OCCC1=NCC=C1O,30
OC12CCN=C1CCO2,31
O=C1CCN/C1=C/CO,39
O=C=CC/N=C/CCO,118